Calculated reactions, lowest barriers found (electronic energies, gas phase; products apart; from a machine-learned potential)

reaction, reaction energy, barrier (kJ/mol)
N=CCCN>>C=CN.C=N  106 ± 1  212 ± 2
N=CCCN>>C=CC=N.N  56 ± 1  263 ± 2
N=CCCN>>NC1CCN1  41 ± 1  280 ± 1
N=CCCN>>N[C@H]1C[C@@H]1N  57 ± 1  324 ± 2
N=CCCN>>C#N.CCN  41 ± 2  433 ± 2
N=CCCN>>C=N.CC=N  94 ± 1  435 ± 1
C=CCC(=N)CCC>>C=CC.CCCC#N  19 ± 2  178 ± 2
C=CCC(=N)CCC>>C=C.C=CCC(=C)N  119 ± 2  247 ± 2
C=CCC(=N)CCC>>C=C/C=C(/N)CCC  -6 ± 2  259 ± 2
C=CCC(=N)CCC>>C=C/C=C(\N)CCC  -9 ± 2  271 ± 2
C=CCC(=N)CCC>>C=CC/C(N)=C\CC  16 ± 2  282 ± 2
C=CCC(=N)CCC>>CCCC(=N)C1CC1  17 ± 2  285 ± 9
C=CCC(=N)CCC>>C=CC.CCC=C=N  135 ± 2  305 ± 2
C=CCC(=N)CCC>>CCCC1=NCCC1  -67 ± 2  363 ± 2
C=CCC(=N)CCC>>CCCC1=NC(C)C1  19 ± 2  365 ± 2
C=CCC(=N)CCC>>C=CC/C=N/CCC  31 ± 2  406 ± 10
C=CCC(=N)CCC>>C=CCC#N.CCC  27 ± 2  420 ± 2
C#CCC(=N)C(C)=O>>C=C=C.CC(=O)C#N  66 ± 2  184 ± 2
C#CCC(=N)C(C)=O>>C#CCC(=[NH2+])C(=C)[O-]  107 ± 2  202 ± 2
C#CC(=N)CS(C)=O>>C#C/C([NH-])=C\[S+](C)O  83 ± 2  189 ± 2
C#CC(=N)CS(C)=O>>C#C/C([NH-])=C/[S+](C)O  60 ± 2  190 ± 2
C#CC(=N)CS(C)=O>>C#CC(=N)C[S+]([CH2-])O  119 ± 2  217 ± 2
C#CC(=N)CS(C)=O>>C#CC1(N)C[S+]([CH2-])O1  115 ± 2  257 ± 2
C#CC(=N)CS(C)=O>>C#C/C(N)=C/S(C)=O  -14 ± 2  258 ± 2
C#CC(=N)CS(C)=O>>[CH2-][S+](C)OC=C=C=N  139 ± 2  280 ± 2
C#CC(=N)CS(C)=O>>C=C1O[S+]([CH2-])CC1=N  -13 ± 2  284 ± 2
C=CCCC=N>>C=CCNC=C  30 ± 2  180 ± 2
C=CCCC=N>>CC1CCC=N1  -75 ± 2  225 ± 2
C=CCCC=N>>NC1CC=CC1  -53 ± 2  234 ± 2
C=CCCC=N>>C1=CNCCC1  -60 ± 2  279 ± 2
C=CCCC=N>>C=CC/C=C/N  8 ± 2  284 ± 2
C=CCCC(=N)S(C)(=O)=O>>C=CCNC(=C)S(C)(=O)=O  23 ± 3  199 ± 3
C=CCCC(=N)S(C)(=O)=O>>CS1(=O)=C2CCC(CN2)O1  180 ± 3  277 ± 3
C=CCCC(=N)S(C)(=O)=O>>CS(=O)(=O)C1=CCCCN1  -73 ± 3  283 ± 3
C=CCCC(=N)S(C)(=O)=O>>CS1(=O)=C2CCC(CO1)N2  161 ± 3  294 ± 9
C=CCCC(=N)S(C)(=O)=O>>C=S1(=O)OCCCCC1=N  146 ± 3  296 ± 4
C=CCCC(=N)S(C)(=O)=O>>C=C1CCC(=S(C)(=O)O)N1  161 ± 3  357 ± 9
CSCC=N>>C=CN.C=S  120 ± 2  168 ± 1
CSCC=N>>CS/C=C/N  7 ± 1  274 ± 1
CSCC=N>>CSC1CN1  71 ± 1  309 ± 8
CSCC=N>>NC1CSC1  8 ± 1  391 ± 2
CSCC=N>>C#N.CSC  41 ± 2  430 ± 1
C=CC(=N)CS(C)=O>>C=C/C([NH-])=C/[S+](C)O  106 ± 2  203 ± 2
C=CC(=N)CS(C)=O>>C=CC(=N)C[S+]([CH2-])O  124 ± 2  221 ± 2
C=CC(=N)CS(C)=O>>C=CC#N.[CH2-][S+](C)O  152 ± 2  224 ± 2
C=CC(=N)CS(C)=O>>[CH2-][S+]1CC(=N)CCO1  73 ± 2  270 ± 2
C=CC(=N)CS(C)=O>>[CH2-][S+](C)OCC=C=N  197 ± 2  293 ± 2
C=CC(=N)CS(C)=O>>C/C=C1/CS(=O)CN1  -24 ± 2  308 ± 9
C=CC(=N)CS(C)=O>>CC1O[S+](C)C=C1[NH-]  83 ± 2  354 ± 3